Loss of methanethiol: 6 computed examples (gas phase, no zero-point energy; closed-shell steps only; ±0.6 kcal/mol)

(barrier; kcal/mol)
CSC1([SiH3])ONC=C1C → CS.Cc1cnoc1[SiH3]: 28.7
CSC(S)C(C)(C)CO → CC(C)(C=S)CO.CS: 38.9
C[BH2-][O+](C)CS → CBOC.CS: 55.2
C[BH2-][O+](C)CS → C=[O+][BH2-]C.CS: 62.9
CCOC(CBr)SC → CCO/C=C/Br.CS: 65.4
C#CC(O)(CN)CS → C#CC(=O)CN.CS: 66.5